Addition, calculated (gas phase, no zero-point energy; relative to separate molecules; closed-shell steps only)

reaction energy in kcal/mol
COC1(C)N=N1.NCNS | COC1(C)NN1SNCN | -12 ± 1
NOC1=CC1Cl.O=NCS | NOC1=C(Cl)C1ONCS | -17 ± 1
C[C@@H]1OC[C@H]1S.O=C(P)C1=CC1 | C[C@]1([C@@H]2C/C2=C(/O)P)OC[C@H]1S | -36 ± 1
C=C([SiH3])SC.C=CCON=S | C=CCON([S-])C/C([SiH3])=[S+]/C | 0 ± 2
CN/C=C\C=N.CNSN(C)O | CNCC(C=N)ON(C)SNC | -2 ± 1
CCC1=NC1C.O=C/N=C1/CP1 | C[C@@H]1N=C1CC[C@@]1(/N=C\O)CP1 | -29 ± 1
C=CC(F)(S)Cl.O=C1NCOS1 | C[C@@H](OC1=NCOS1)[C@@](F)(S)Cl | -8 ± 1
COC1=CSC1.NOC(N)(O)F | COC1(OC(N)(F)ON)CSC1 | -15 ± 1
C1=C(C2OP2)C1.PC1=CCO1 | P=C1OC[C@@H]1[C@@H]1C[C@H]1[C@@H]1OP1 | -62 ± 1
C=C1NCPS1.COC(=O)SC | C=C1NCP(OC(OC)SC)S1 | -5 ± 1